Loss of acetaldehyde, calculated reaction energy and barrier (electronic energies, gas phase; products apart; closed-shell steps only)

reaction energy, barrier in eV
C=COC(O)(N=O)C(=C)N | C=C(N)C(=O)N=O.CC=O | 0.01 ± 0.09 | 1.37 ± 0.03
CCOC(C)([SiH3])C=N | C/C([SiH3])=C/N.CC=O | 0.04 ± 0.02 | 2.07 ± 0.03
CC/C=C(/C#N)C(C)O | CC=O.CCC=C=C=N | 2.32 ± 0.03 | 2.59 ± 0.03
CCOC(C)([SiH3])C=N | C/C([SiH3])=C\N.CC=O | -0.01 ± 0.02 | 2.14 ± 0.02
C=COC(CC)CO | C/C=C/CO.CC=O | 0.32 ± 0.01 | 1.97 ± 0.01
CC(=O)CCOC(=O)OCCl | C=COC(=O)OCCl.CC=O | 1.44 ± 0.03 | 3.88 ± 0.03